Calculated reaction path (gas phase, no zero-point energy; from a machine-learned potential, ±0.6 kcal/mol)

CSSC#CC(=O)O → C=S.O=C(O)C=C=S

Start (Å)
C 0.65 -1.96 1.89
S 0.32 -0.39 2.71
S 1.39 0.91 1.55
C 0.42 1.05 0.18
C -0.23 1.16 -0.83
C -1.04 1.20 -2.02
O -0.63 2.14 -2.88
O -1.98 0.48 -2.22
H 0.13 -2.72 2.47
H 1.71 -2.17 1.88
H 0.25 -1.94 0.88
H -1.22 2.09 -3.64

Saddle point (Å), 34.1 kcal/mol above the start
C 0.24 -1.35 1.51
S 0.71 -0.38 2.80
S 1.37 1.74 1.74
C 0.67 1.42 0.35
C 0.09 0.53 -0.37
C -0.64 0.30 -1.59
O -0.62 1.37 -2.41
O -1.21 -0.73 -1.86
H -0.80 -1.67 1.49
H 0.96 -2.02 1.06
H 0.11 -0.46 0.42
H -1.12 1.11 -3.19

Product (Å), 10.3 kcal/mol from the start
C 0.23 -2.19 2.30
S 0.65 -0.83 3.06
S 1.31 2.35 1.04
C 0.59 1.30 0.16
C -0.03 0.40 -0.59
C -0.60 0.72 -1.89
O -0.41 2.01 -2.25
O -1.19 -0.06 -2.59
H -0.81 -2.49 2.21
H 0.97 -2.85 1.86
H -0.12 -0.61 -0.23
H -0.83 2.12 -3.11

Bond lengths, start to saddle to product (Å; atoms in order): C1–H11 1.09, 1.41, 3.01; S2–S3 2.05, 2.45, 3.82; C5–H11 3.57, 1.27, 1.08